Calculated reactions (gas phase, electronic energies; ±3 kJ/mol)

Reactant: C=C(N)/N=C(\C)CCC
Product: C=C(CCC)/N=C(\C)N
Barrier: 147 kJ/mol

Reactant: C=C(N)/N=C(\C)CCC
Product: C=C([NH3+])[N-]C(=C)CCC
Barrier: 196 kJ/mol